Calculated reactions, lowest barriers found (gas phase, electronic energies; products apart; ±2 kJ/mol)

Start: OCN1CNC(O)C1
→ NCN(CO)CC=O: barrier 173 kJ/mol, reaction energy 29 kJ/mol
→ O.OCN1CC=NC1: barrier 178 kJ/mol, reaction energy 41 kJ/mol
→ C=O.OC1CNCN1: barrier 179 kJ/mol, reaction energy 73 kJ/mol
→ C=NC(O)CNCO: barrier 254 kJ/mol, reaction energy 35 kJ/mol